Substituent effects on [R]CC=O with cyclopentadiene (addition), calculated (electronic energies, gas phase; relative to separate molecules; lowest routes found; ±0.7 kcal/mol)

R = cyanomethyl: C1=CCC=C1.N#CCCC=O → N#CCCC(=O)C1C=CCC1

| R | barrier (kcal/mol) | reaction energy (kcal/mol) |
|---|---|---|
| fluoro | 35.8 | -26.5 |
| acetoxy | 36.8 | -26.2 |
| silyl | 36.0 | -25.6 |
| cyanomethyl | 40.8 | -26.0 |
| dimethylamino | 38.8 | -25.5 |